Easiest reactions found, calculated (gas phase, no zero-point energy; products apart; closed-shell steps only)

Start: C[C@H]1SCC[C@@H](CF)C1=O
- C/C=C(\O)C(CF)CC=S: Ea = 62.9 ± 0.7 kcal/mol, ΔE = +29.6 ± 0.7 kcal/mol
- C=C1CCSC(C)C1=O.F: Ea = 64.4 ± 0.7 kcal/mol, ΔE = +12.8 ± 0.7 kcal/mol  (loss of hydrogen fluoride)
- CC1SCCC(CF)=C1O: Ea = 70.1 ± 0.7 kcal/mol, ΔE = +11.0 ± 0.7 kcal/mol  ([1,3] hydrogen shift)
- CC1=C(O)C(CF)CCS1: Ea = 77.9 ± 0.7 kcal/mol, ΔE = +9.7 ± 0.7 kcal/mol  ([1,3] hydrogen shift)
- C=CC(=O)C(CF)CCS: Ea = 80.0 ± 2.1 kcal/mol, ΔE = +22.2 ± 0.7 kcal/mol
- CC(C=O)SC/C=C/CF: Ea = 81.3 ± 0.7 kcal/mol, ΔE = +27.0 ± 0.7 kcal/mol

---

Start: C[C@H]1[C@@H]2[C@@H](O)N21
- C/C=C\N=C\O: Ea = 30.1 ± 0.4 kcal/mol, ΔE = -42.2 ± 0.4 kcal/mol
- C/C=N/C=C\O: Ea = 32.4 ± 0.4 kcal/mol, ΔE = -37.0 ± 0.4 kcal/mol
- CC1CN1C=O: Ea = 41.9 ± 0.4 kcal/mol, ΔE = -32.2 ± 0.4 kcal/mol

---

Start: C[C@H]1C=CC[C@@H](Cl)S1
- C/C=C/C(Cl)CC=S: Ea = 52.1 ± 0.6 kcal/mol, ΔE = +16.8 ± 0.6 kcal/mol
- C/C=C/[C@@H]1C[C@@H](Cl)S1: Ea = 61.7 ± 2.1 kcal/mol, ΔE = +14.3 ± 0.6 kcal/mol  ([1,3] shift of a group)
- CC(S)/C=C\C=C\Cl: Ea = 74.4 ± 2.1 kcal/mol, ΔE = +15.7 ± 0.6 kcal/mol
- C=C/C=C\CC(S)Cl: Ea = 75.1 ± 0.6 kcal/mol, ΔE = +17.4 ± 0.6 kcal/mol
- C/C=C\CCC(=S)Cl: Ea = 75.4 ± 0.6 kcal/mol, ΔE = +14.4 ± 0.6 kcal/mol

---

Start: CC(C)(S)CC=O
- C=CO.CC(C)=S: Ea = 41.7 ± 0.5 kcal/mol, ΔE = +27.6 ± 0.5 kcal/mol
- CC1(C)CC(O)S1: Ea = 46.7 ± 0.5 kcal/mol, ΔE = +3.4 ± 0.5 kcal/mol
- C=C(C)C.O=CS: Ea = 60.0 ± 0.5 kcal/mol, ΔE = +18.2 ± 0.5 kcal/mol
- CC(C)=CC=O.S: Ea = 63.5 ± 0.5 kcal/mol, ΔE = +16.9 ± 0.5 kcal/mol  (loss of hydrogen sulfide)
- C=C(C)CC=O.S: Ea = 69.0 ± 0.5 kcal/mol, ΔE = +21.3 ± 0.5 kcal/mol  (loss of hydrogen sulfide)
- CC(C)(C=O)CS: Ea = 88.0 ± 0.6 kcal/mol, ΔE = +0.7 ± 0.5 kcal/mol